Lowest calculated barriers found (gas phase, electronic energies; relative to separate molecules; products apart, ions in contact; machine-learned potential)

Reactant: C#CNC1=CN1.NNCCN=S
Product: C#CNC1=C[N-]1.NNCCN=[SH+]
Barrier: 0.28 ± 0.09 eV
Reaction energy: -0.22 ± 0.09 eV

Reactant: CN(O)C(=N)F
Product: CN([O-])C#[NH+].F
Barrier: 1.62 ± 0.02 eV
Reaction energy: 1.98 ± 0.02 eV

Reactant: CN(O)C(=N)F
Product: CN(O)C#N.F
Barrier: 2.65 ± 0.02 eV
Reaction energy: 0.65 ± 0.02 eV

Reactant: CN(O)C(=N)F
Product: C=NC(=N)F.O
Barrier: 2.85 ± 0.02 eV
Reaction energy: -0.83 ± 0.02 eV

Reactant: CN(O)C(=N)F
Product: CN/C(F)=N/O
Barrier: 3.37 ± 0.02 eV
Reaction energy: -0.02 ± 0.02 eV